[1,4] hydrogen shift, calculated (electronic energies, gas phase; closed-shell steps only)

(reaction energy; kJ/mol)
ON1C=COC1 | [O-][N+]1=CCOC1 | -1 ± 2
S=C(S)C1=CCCCN1S | S=C(S)C1=[N+]([S-])CCCC1 | -2 ± 3
CC1=C(N)C(N)=CC1 | CC1=C([NH-])C(=[NH2+])CC1 | 96 ± 2
CSC1=C(C)COC1 | C=[S+][C-]1COCC1C | 153 ± 2
CC(C)=C(C)N(N)S | C/C(C(C)C)=[N+](/N)[S-] | -41 ± 2
CO/C=C(\CO)C(C)OC | C=[O+][CH-][C@@H](CO)[C@H](C)OC | 218 ± 2
C/C(=C(/Br)C=O)N(P)S | C/C(C(Br)C=O)=[N+](/[PH-])S | 71 ± 3
C/N=C(\O)C(=O)O | C/[NH+]=C(\O)C(=O)[O-] | 61 ± 2
CC(=C=S)N(C)C | C=[N+](C)/C(C)=C/[S-] | 26 ± 2
C=CN(O)S | C/C=[N+](\[O-])S | -14 ± 1